Substituent effects on [R]C=CC=O with hydrogen chloride (addition), computed (gas phase, electronic energies; relative to separate molecules; lowest routes found; machine-learned potential)

R = 2-hydroxyethyl: Cl.O=C/C=C/CCO → O=CC(Cl)CCCO

barrier, kcal/mol
C[Si](C)(C)/C=C/C=O.Cl → C[Si](C)(C)CC(Cl)C=O: 40.0 ± 0.6
C=CC=O.Cl → CC(Cl)C=O: 44.1 ± 0.3
Cl.O=C/C=C/CCO → O=CC(Cl)CCCO: 44.9 ± 0.6
COC(=O)/C=C/C=O.Cl → COC(=O)CC(Cl)C=O: 45.5 ± 0.6
Cl.O=C/C=C/C1CC1 → O=CC(Cl)CC1CC1: 46.3 ± 0.6
C=CC/C=C/C=O.Cl → C=CCCC(Cl)C=O: 46.4 ± 0.6
CS(=O)/C=C/C=O.Cl → CS(=O)CC(Cl)C=O: 46.5 ± 0.6
Cl.O=C/C=C/CCl → O=CC(Cl)CCCl: 46.9 ± 0.5
Cl.O=C/C=C/c1ccc(F)cc1 → O=CC(Cl)Cc1ccc(F)cc1: 47.0 ± 0.8
Cl.O=C/C=C/C1CO1 → O=C[C@H](Cl)C[C@H]1CO1: 47.4 ± 0.6
Cl.O=C/C=C/c1ccncc1 → O=CC(Cl)Cc1ccncc1: 48.0 ± 0.8
Cl.O=C/C=C/OC(F)(F)F → O=CC(Cl)COC(F)(F)F: 54.2 ± 0.7
Cl.N/C=C/C=O → NCC(Cl)C=O: 54.9 ± 0.4